Computed reactions, easiest found (electronic energies, gas phase; ±0.09 eV)

O=N/C=C1\CC=C=N1
  [O-]/N=C\C1=CCC#[N+]1   barrier 1.21 eV   ΔE = -0.24 eV
  [O-]/N=C\C1C=CC#[N+]1   barrier 1.23 eV   ΔE = 0.01 eV
  O/N=C\C1=CC=C=N1   barrier 1.31 eV   ΔE = -0.20 eV
  [O-]/N=C/C1C=CC#[N+]1   barrier 1.32 eV   ΔE = 0.05 eV
  C#C/N=C1/C=[N+]([O-])C1   barrier 1.52 eV   ΔE = -0.66 eV
  ON=C=C1CC=C=N1   barrier 2.89 eV   ΔE = 1.16 eV